Computed reactions and their energies (gas phase, electronic energies; products apart; machine-learned potential, ±3 kJ/mol)

C=C[C@H](C=N)C[C@@H](C)O
- C=C[C@H]1C[C@@H](C)O[C@H]1N: reaction energy -44 kJ/mol
- C[C@@H]1C[C@@H](C=N)[C@H](C)O1: reaction energy -58 kJ/mol
- C=C/C(=C\N)CC(C)O: reaction energy -15 kJ/mol
- C#C.CC(O)C/C=C\N: reaction energy 164 kJ/mol
- C=CCC(C=C)C=N.O: reaction energy 69 kJ/mol
- C/C=C(/C=N)CC(C)O: reaction energy -40 kJ/mol
- C=CC(C)C=N.CC=O: reaction energy 59 kJ/mol